Isomers by computed energy, eV (gas phase, electronic energies; best shapes found; machine-learned potential, ±0.02 eV)

CCC1=C[C@H](C)C[C@@H](C)C1 < CCC1=CC(C)CC1(C)C < CCC#CC(C)CC(C)C ≈ CCC#CCC(C)C(C)C
0.00, 0.08, 1.41, 1.41

---

CC1SCC/C1=C\N < C/C=C1\CCSC1N < C/C=C(/C=N)CCS < CC/C(=C\N)CC=S < C=C/C(=C\C)C(N)S < C/C=C(/CN)CC=S
0.00, 0.06, 0.50, 0.71, 0.86, 0.93

---

C=C(C)C(C)(CNCO)ON < C[C@H]1CN(O)CC[C@]1(C)ON < C=C(C)C(C)(CCNO)ON < C/C(CCNO)=C(/C)C[NH2+][O-]
0.00, 0.45, 1.35, 1.97

---

CC/N=C(/CC)C(C)O < C/C=C(/NCC)C(C)O < CCN[C@]1(CC)O[C@@H]1C
0.00, 0.06, 0.41

---

[N-]=[N+]=CC(N)=O < O=c1cn[nH][nH]1 < [N-]=[N+]=CC(=N)O < Nc1cnno1 < [N-]=[N+]=C=C(N)O
0.00, 0.43, 0.54, 0.71, 1.12

---

C[C@]12C[C@H](O)[C@H](N/C1=N\N)N2 < CC1=N[C@@H](N)[C@H](C)O/C1=N\N ≈ C[C@]12C[C@H](O/C1=N\N)[C@H](N)N2 < C[C@]1(N)C[C@@H](C=N)O/C1=N\N < C[C@]12C[C@@H]3O[C@@]1(NN)N[C@@H]3N2 < C[C@@]1(C#[N+][NH-])C[C@H](O)[C@H](N)N1
0.00, 0.11, 0.11, 0.42, 1.07, 1.74